Isomers, calculated energies in kcal/mol (gas phase, electronic energies; best shapes found)

CN/C=C1/NCCOC1=O < CNCC1=NCCOC1=O < C/N=C/C1=C(O)OCCN1 < CN/C=C(\C=O)NCC=O < CN[C@@H]1[C@@H]2C(=O)OCCN12 < C=[NH+]CC1=C([O-])OCCN1
0.0, 2.7 ± 0.7, 11.1 ± 0.7, 17.6 ± 0.7, 19.4 ± 0.7, 47.2 ± 0.8

COCCC(=O)OC(=O)/C=C\O < COCCC(=O)OC(=O)CC=O < COCCC(=O)OC(=O)/C=C/O
0.0, 3.2 ± 0.5, 5.7 ± 0.5

O=C1CC(Cl)=C1S < C=C(Cl)C(S)=C=O < C=C(Cl)C1SC1=O < C=C(Cl)C(=S)C=O < C/C(Cl)=C1\SC1=O
0.0, 2.1 ± 0.5, 3.3 ± 0.5, 4.6 ± 0.5, 5.7 ± 0.5

CCC1=C(NC)C(C)(F)C1 < C=C(CC)/C(NC)=C(\C)F < C=C(F)/C(NC)=C(\C)CC
0.0, 1.7 ± 0.7, 2.3 ± 0.7

C/C(=N\N)C(=S)S < C/C(S)=C(/[S-])N=[NH2+] < C/C(S)=C(\[S-])N=[NH2+] < CC1(S)C(=S)N1N < C/C(S)=[N+](/N)[C-]=S
0.0, 11.7 ± 0.5, 17.1 ± 2.1, 31.5 ± 0.5, 54.4 ± 0.5

CC1N=C(CN)C=C1N < CC1=C(N)CC(CN)=N1 < CC1(N)C=CC(CN)=N1 < CC1=NC(CN)=CC1N < CC1=CC(N)C(CN)=N1 < C=C1N=C(CN)CC1N < CC1=N[C@@]2(CN2)C[C@H]1N < C[C@@]12N=C(CN)C[C@@H]1N2
0.0, 4.2 ± 0.6, 4.9 ± 0.6, 9.4 ± 0.6, 9.6 ± 0.6, 9.7 ± 0.6, 18.4 ± 0.6, 19.1 ± 0.6

C=C(C)CC(=O)OC(=O)CCC < C=C1COC(OC(=O)CCC)C1 < C=C(C)/C=C(\O)OC(=O)CCC < C=C1CC(O)(OC(=O)CCC)C1
0.0, 12.4 ± 0.5, 14.3 ± 0.5, 17.2 ± 0.5

CSCC(=O)C[Si](C)(C)CC(=O)O < CSCC(=O)OC(=O)C[Si](C)(C)C < CS/C=C(/O)OC(=O)C[Si](C)(C)C
0.0, 6.8 ± 0.9, 20.6 ± 0.9

C#C/C=C\N/C=C/CO < C#CC/C=N/C=C/CO < C#CC[C@@H]1N=C[C@H]1CO < C=C1CC1N=C=CCO
0.0, 5.3 ± 0.6, 11.6 ± 0.6, 19.3 ± 0.6

C/N=C(/C)C(C)(N)C=C=O < C[C@@](N)(C=C=O)[C@]1(C)CN1 < C[C@@](N)(C=C=O)[C@]1(C)[CH-][NH2+]1
0.0, 2.6 ± 0.7, 49.6 ± 0.7